Lowest calculated barriers found (gas phase, electronic energies; ±3 kJ/mol)

product, barrier, reaction energy (kJ/mol)

CC12NC=C(NCS1)O2
CC1=[NH+]C=C([O-])NCS1	95	-101  (ring opening)
CC12NCC(=NCS1)O2	296	-63  ([1,3] hydrogen shift)